Lowest calculated barriers found (gas phase, no zero-point energy; products apart; closed-shell steps only)

# CC[C@@H](C)[C@]1(C)CC1(C)C

| product | reaction energy (kJ/mol) | barrier (kJ/mol) | kind |
|---|---|---|---|
| C=C(C)C(C)(C)C(C)CC | -18 ± 2 | 323 ± 9 |  |

# N/C(O)=C(\F)CO

| product | reaction energy (kJ/mol) | barrier (kJ/mol) | kind |
|---|---|---|---|
| C=C(F)C(N)=O.O | -60 ± 2 | 104 ± 2 | loss of water |
| [NH3+]/C([O-])=C(\F)CO | 96 ± 2 | 173 ± 2 | [1,3] hydrogen shift |
| NC(=O)C(F)CO | -109 ± 2 | 196 ± 2 | [1,3] hydrogen shift |
| N=C(O)/C(F)=C/O.[H][H] | 87 ± 2 | 346 ± 2 | loss of hydrogen |

# CO/C=N\C(C)=C/F

| product | reaction energy (kJ/mol) | barrier (kJ/mol) | kind |
|---|---|---|---|
| C/C(=N/C=O)C(C)F | -102 ± 2 | 250 ± 2 | [1,5] shift of a group |